Isomers by computed energy, kJ/mol (electronic energies, gas phase; best shapes found; machine-learned potential, ±2 kJ/mol)

CC=C=NC(N)(N=O)NNC  0
CC=C=NC(=N)N(O)NNC  6
CC=C=NC([NH3+])(N=O)[N-]NC  116

C/C=C/C(=O)CC#N  0
N#CCC(=O)C1CC1  27
C=C/C=C(\O)CC#N  37
N#C/C=C(/O)C1CC1  53
N=C=CC(=O)C1CC1  109
N#CCC(O)=C1CC1  118